Computed reactions, easiest found (gas phase, no zero-point energy; reactants and products apart; closed-shell steps only; from a machine-learned potential, ±0.8 kcal/mol)

**C=CC(=C)OC.C[Si](C)(Cl)C[SiH3]**

| product | reaction energy (kcal/mol) | barrier (kcal/mol) |
|---|---|---|
| CO/C(C)=C\C[SiH2]C[Si](C)(C)Cl | -30.6 | 51.3 |
| C=C(CCC([SiH3])[Si](C)(C)Cl)OC | -17.4 | 81.9 |
| C=C(OC)[C@H](C)[C@H]([SiH3])[Si](C)(C)Cl | -18.8 | 85.0 |
| [CH2-]/C=C(/CC([SiH3])[Si](C)(C)Cl)[OH+]C | 60.3 | 87.6 |

**C=CC(=C)OC.C[Si](C)(Cl)CC(=O)O**

| product | reaction energy (kcal/mol) | barrier (kcal/mol) |
|---|---|---|
| C=CC(C)(OC)O/C(O)=C\[Si](C)(C)Cl | 8.2 | 37.9 |
| C=C(OC)C(C)OC(=O)C[Si](C)(C)Cl | -15.3 | 50.0 |
| C=CC(CO)(OC)C(=O)C[Si](C)(C)Cl | 4.4 | 72.2 |

**C=CN(C)C.C[Si](C)(Cl)CO**

| product | reaction energy (kcal/mol) | barrier (kcal/mol) |
|---|---|---|
| C[NH+](C)[CH-]CC(O)[Si](C)(C)Cl | 33.0 | 67.2 |

**C=CN(C)C.C[Si](C)(Cl)CS**

| product | reaction energy (kcal/mol) | barrier (kcal/mol) |
|---|---|---|
| CC(SC[Si](C)(C)Cl)N(C)C | -19.5 | 19.9 |
| C[C@H](C[Si@](C)(Cl)CS)N(C)C | -17.8 | 58.6 |
| C=CCS.CN(C)[Si](C)(C)Cl | -13.3 | 75.7 |
| CN(C)C(CCS)[Si](C)(C)Cl | -12.5 | 82.8 |

**C=CN(C)C.C[Si](C)(Cl)CC=O**

| product | reaction energy (kcal/mol) | barrier (kcal/mol) |
|---|---|---|
| CN(C)CCO/C=C\[Si](C)(C)Cl | -0.5 | 48.8 |
| CC[C@H](N(C)C)[Si@](C)(Cl)CC=O | -11.9 | 95.6 |

**C=CN(C)C.C[Si](C)(C)Cl**

| product | reaction energy (kcal/mol) | barrier (kcal/mol) |
|---|---|---|
| CC(C[Si](C)(C)Cl)N(C)C | -17.4 | 62.3 |
| C=CN(C)C[Si](C)(C)C.Cl | 31.2 | 64.9 |
| C[NH+](C)[CH-]CC[Si](C)(C)Cl | 39.7 | 69.6 |

**C=CN(C)C.C[Si](C)(Cl)CCO**

| product | reaction energy (kcal/mol) | barrier (kcal/mol) |
|---|---|---|
| CC(OCC[Si](C)(C)Cl)N(C)C | -17.1 | 30.9 |

**C=CN(C)C.C[Si](C)(Cl)CBr**

| product | reaction energy (kcal/mol) | barrier (kcal/mol) |
|---|---|---|
| CN(C)C(Br)CC[Si](C)(C)Cl | -27.4 | 50.1 |
| CN(C)C(CBr)C[Si](C)(C)Cl | -17.9 | 64.9 |
| CBr.CN(C)/C=C/[Si](C)(C)Cl | -3.6 | 78.7 |
| CN(C)CCC[Si](C)(Cl)CBr | -16.0 | 96.4 |

**C=CN(C)C.C[Si](C)(Cl)CCl**

| product | reaction energy (kcal/mol) | barrier (kcal/mol) |
|---|---|---|
| C[C@H](C[Si@](C)(Cl)CCl)N(C)C | -16.5 | 56.9 |
| C[NH+](C)[CH-]CC(Cl)[Si](C)(C)Cl | 36.5 | 65.8 |

**C=CN(C)C.C[Si](C)(Cl)CCCl**

| product | reaction energy (kcal/mol) | barrier (kcal/mol) |
|---|---|---|
| C=C[Si](C)(C)Cl.CC(Cl)N(C)C | -1.5 | 41.0 |

**CC(=O)O.C[Si](C)(Cl)CC(=O)O**

| product | reaction energy (kcal/mol) | barrier (kcal/mol) |
|---|---|---|
| CC(=O)OC(O)(O)C[Si](C)(C)Cl | 3.8 | 17.1 |

**CC(=O)O.C[Si](C)(Cl)CC1CC1**

| product | reaction energy (kcal/mol) | barrier (kcal/mol) |
|---|---|---|
| C.CC(=O)O[Si](C)(Cl)CC1CC1 | -23.8 | 54.3 |
| CC(=O)C(C1CC1)[Si](C)(C)Cl.O | 8.4 | 77.6 |